[R]CSSCF: calculated barriers against R (gas phase, no zero-point energy; products apart; closed-shell steps only; lowest routes found; machine-learned potential, ±0.5 kcal/mol)

R = methoxymethyl: COCCSSCF → COCC=S.FCS

| R | barrier (kcal/mol) | reaction energy (kcal/mol) |
|---|---|---|
| carbamoyl | 68 | +29 |
| fluoromethyl | 72 | +31 |
| bromo | 72 | +27 |
| methoxymethyl | 74 | +30 |
| H | 74 | +33 |